Calculated barriers for different R in [R]C(F)CCC (loss of hydrogen fluoride) (gas phase, no zero-point energy; closed-shell steps only; lowest routes found; machine-learned potential)

R = cyclopropyl: CCCC(F)C1CC1 → CC/C=C/C1CC1.F

barrier, kJ/mol
CCCC(F)[SiH3] → CC/C=C/[SiH3].F: 234 ± 2
CCCC(F)C(C)(C)C → CC/C=C/C(C)(C)C.F: 245 ± 3
CCCC(F)C1CC1 → CC/C=C/C1CC1.F: 257 ± 2
CCCC(F)c1ccncc1 → CC/C=C/c1ccncc1.F: 257 ± 3
CCCCF → C=CCC.F: 263 ± 2
CCCC(F)C(F)(F)F → CC/C=C/C(F)(F)F.F: 282 ± 3